Calculated relative energies of isomers, kcal/mol (gas phase, electronic energies; best shapes found; ±0.7 kcal/mol)

isomer,energy
CC(C)(C)C(NCl)C(=O)O,0
CC(C)(C)C(O)C(=O)NCl,8
CC(C)(C)C(NCl)=C(O)O,24
CC(C)(C)C1N(Cl)C1(O)O,34

isomer,energy
CC1=NN(C)CC(C)(F)O1,0
CC(=O)N1N(C)CC1(C)F,13
C=C(O)N1N(C)CC1(C)F,33

isomer,energy
C=C1C(F)=C(C)C(=O)N1C,0
C[C@H]1C(=O)CN=C2C[C@]21F,54
C/N=C1/CC1(F)C(C)=C=O,66

isomer,energy
CNC1SCN(O)C1=S,0
CN1CSCN(O)C1=S,1
C/N=C1/C(S)SCN1O,12
CN1[C@H]2SCN(O)[C@]21S,32
CN1C2SC[NH+](O)C21[S-],41
CN1[C@@H](S)[C@@H]1SCN=O,53